Calculated barriers for different R in [R]C(O)COP(=O)(O)O (gas phase, electronic energies; lowest routes found; from a machine-learned potential, ±0.8 kcal/mol)

R = acetyl: CC(=O)C(O)COP(=O)(O)O → CC(=O)C1COP(O)(O)(O)O1

| R | barrier (kcal/mol) | reaction energy (kcal/mol) |
|---|---|---|
| bromo | 18.7 | 6.9 |
| trifluoromethyl | 21.9 | 8.4 |
| chloro | 22.3 | 10.3 |
| phenoxy | 22.6 | 4.9 |
| carbamoyl | 22.9 | 11.4 |
| trifluoromethoxy | 22.9 | 8.6 |
| cyano | 23.0 | 9.4 |
| 4-pyridyl | 23.3 | 7.7 |
| fluoro | 23.4 | 6.8 |
| ethynyl | 23.5 | 7.9 |
| 4-chlorophenyl | 23.6 | 7.5 |
| 4-methylphenyl | 24.0 | 8.7 |
| acetyl | 24.3 | 9.4 |
| silyl | 24.4 | 6.0 |
| methylthio | 24.6 | 9.1 |
| 4-fluorophenyl | 24.7 | 8.9 |
| methoxy | 25.1 | 9.9 |
| benzyl | 25.3 | 7.9 |
| oxiranyl | 25.4 | 9.0 |
| propynyl | 25.4 | 10.5 |
| tert-butyl | 25.5 | 7.3 |
| carboxy | 25.6 | 11.4 |
| dimethylphosphino | 26.1 | 8.1 |
| ethyl | 26.2 | 9.2 |
| amino | 26.5 | 11.6 |
| cyclobutyl | 26.5 | 9.4 |
| 2-oxopropyl | 26.7 | 8.2 |
| methoxymethyl | 26.7 | 6.2 |
| methoxycarbonyl | 27.6 | 8.3 |
| isopropenyl | 27.6 | 8.6 |
| dimethylamino | 27.9 | 10.8 |
| formyl | 28.2 | 11.4 |
| 4-cyanophenyl | 28.3 | 8.5 |